Calculated reaction energies (electronic energies, gas phase; products apart; closed-shell steps only; from a machine-learned potential)

{
  "reactant": "CN/C=C(/N)S",
  "reactions_ev": [
    {
      "product": "CN/C=C(/[NH3+])[S-]",
      "reaction_energy": 0.79,
      "error": 0.02,
      "type": "[1,3] hydrogen shift"
    },
    {
      "product": "CNC=C=N.S",
      "reaction_energy": 1.37,
      "error": 0.02,
      "type": "loss of hydrogen sulfide"
    },
    {
      "product": "C.N=CC(N)=S",
      "reaction_energy": -0.44,
      "error": 0.02,
      "type": "loss of methane"
    }
  ]
}
{
  "reactant": "C[C@@H](Cl)O[C@H](P)NO",
  "reactions_ev": [
    {
      "product": "C=COC(P)NO.Cl",
      "reaction_energy": 0.92,
      "error": 0.02,
      "type": "loss of hydrogen chloride"
    },
    {
      "product": "C[C@@H](Cl)O[C@@H](O)NP",
      "reaction_energy": -2.07,
      "error": 0.02
    },
    {
      "product": "CC(Cl)OC(=N)P.O",
      "reaction_energy": -1.48,
      "error": 0.02,
      "type": "loss of water"
    }
  ]
}
{
  "reactant": "CC[C@@H](/C=C/N)[C@@H](C)O",
  "reactions_ev": [
    {
      "product": "CC[C@H]1C[C@H](N)O[C@@H]1C",
      "reaction_energy": -0.47,
      "error": 0.03
    },
    {
      "product": "CC=O.CCC/C=C/N",
      "reaction_energy": 0.7,
      "error": 0.03,
      "type": "loss of acetaldehyde"
    },
    {
      "product": "C.CCC(C=O)/C=C/N",
      "reaction_energy": 0.57,
      "error": 0.03,
      "type": "loss of methane"
    }
  ]
}
{
  "reactant": "C=C=C(C)OCSC",
  "reactions_ev": [
    {
      "product": "CC#CC.CSC=O",
      "reaction_energy": -0.25,
      "error": 0.02
    },
    {
      "product": "C=C=C(C)OC.C=S",
      "reaction_energy": 1.15,
      "error": 0.02
    },
    {
      "product": "C=C=C=C.CSCO",
      "reaction_energy": 1.13,
      "error": 0.02
    }
  ]
}
{
  "reactant": "C=NS/C(C)=N/SC(C)C",
  "reactions_ev": [
    {
      "product": "C#N.CC(=S)NSC(C)C",
      "reaction_energy": -0.4,
      "error": 0.03,
      "type": "loss of hydrogen cyanide"
    },
    {
      "product": "C=CC.C=NSC(C)N=S",
      "reaction_energy": 2.07,
      "error": 0.09,
      "type": "loss of propene"
    }
  ]
}
{
  "reactant": "C[C@@H]1C[C@@](C)(Cl)CCP1C",
  "reactions_ev": [
    {
      "product": "C=C1CCP(C)C(C)C1.Cl",
      "reaction_energy": 0.96,
      "error": 0.03,
      "type": "loss of hydrogen chloride"
    },
    {
      "product": "CC1=CCP(C)C(C)C1.Cl",
      "reaction_energy": 0.89,
      "error": 0.03,
      "type": "loss of hydrogen chloride"
    },
    {
      "product": "CC1=CC(C)[PH](C)(Cl)CC1",
      "reaction_energy": 0.76,
      "error": 0.03
    },
    {
      "product": "C/C=C/C(C)(Cl)CCPC",
      "reaction_energy": 1.17,
      "error": 0.03
    },
    {
      "product": "C=CP(C)CCC(C)(C)Cl",
      "reaction_energy": 0.97,
      "error": 0.03
    }
  ]
}
{
  "reactant": "CC[C@@]1(S)CC[C@H]1C#CF",
  "reactions_ev": [
    {
      "product": "CCC(=S)CCC=C=CF",
      "reaction_energy": -0.82,
      "error": 0.03
    },
    {
      "product": "C/C=C(\\S)CCC=C=CF",
      "reaction_energy": -0.75,
      "error": 0.03
    },
    {
      "product": "CCC(=S)CCCC#CF",
      "reaction_energy": -0.25,
      "error": 0.03
    },
    {
      "product": "CCC(=S)C(C#CF)CC",
      "reaction_energy": -0.22,
      "error": 0.03
    },
    {
      "product": "CCC1=C(C#CF)CC1.S",
      "reaction_energy": 0.85,
      "error": 0.03,
      "type": "loss of hydrogen sulfide"
    },
    {
      "product": "CC.FC#CC1CCC1=S",
      "reaction_energy": 0.99,
      "error": 0.03,
      "type": "loss of ethane"
    }
  ]
}
{
  "reactant": "C=NC(O)(F)C(=O)CCO",
  "reactions_ev": [
    {
      "product": "C=NC(=O)C(=O)CCO.F",
      "reaction_energy": 0.41,
      "error": 0.03,
      "type": "loss of hydrogen fluoride"
    },
    {
      "product": "C=NC(O)(F)C(=C)O.C=O",
      "reaction_energy": 1.33,
      "error": 0.03,
      "type": "loss of formaldehyde"
    },
    {
      "product": "O=C1CCOCNC1(O)F",
      "reaction_energy": -0.49,
      "error": 0.03
    },
    {
      "product": "C=CC(=O)C(O)(F)N=C.O",
      "reaction_energy": 0.52,
      "error": 0.03,
      "type": "loss of water"
    },
    {
      "product": "C#N.OCC/C(O)=C(\\O)F",
      "reaction_energy": 1.0,
      "error": 0.03,
      "type": "loss of hydrogen cyanide"
    },
    {
      "product": "C=NC(O)(F)C(C)=O.C=O",
      "reaction_energy": 0.81,
      "error": 0.03,
      "type": "loss of formaldehyde"
    }
  ]
}
{
  "reactant": "C=CC(C)OC(=C)C(C)(F)F",
  "reactions_ev": [
    {
      "product": "C/C=C/CCC(=O)C(C)(F)F",
      "reaction_energy": -0.76,
      "error": 0.03,
      "type": "[3,3] sigmatropic shift"
    },
    {
      "product": "C/C=C\\CCC(=O)C(C)(F)F",
      "reaction_energy": -0.73,
      "error": 0.03,
      "type": "[3,3] sigmatropic shift"
    },
    {
      "product": "C=CC=C.CC(=O)C(C)(F)F",
      "reaction_energy": 0.16,
      "error": 0.03,
      "type": "loss of butadiene"
    },
    {
      "product": "C=C(C)C=O.C=CC(C)(F)F",
      "reaction_energy": 0.21,
      "error": 0.03
    }
  ]
}
{
  "reactant": "C[C@@]1(O)C=CC[C@@H](N)S1",
  "reactions_ev": [
    {
      "product": "CC(=O)/C=C\\CC(N)S",
      "reaction_energy": 0.28,
      "error": 0.03
    },
    {
      "product": "CC(O)(S)/C=C\\CC=N",
      "reaction_energy": 0.66,
      "error": 0.03
    },
    {
      "product": "C=CCC(N)SC(C)=O",
      "reaction_energy": 0.06,
      "error": 0.03
    }
  ]
}
{
  "reactant": "C/C(F)=C/O",
  "reactions_ev": [
    {
      "product": "CC=C=O.F",
      "reaction_energy": 0.28,
      "error": 0.02,
      "type": "loss of hydrogen fluoride"
    },
    {
      "product": "CC(F)[C]O",
      "reaction_energy": 1.85,
      "error": 0.02,
      "type": "[1,2] hydrogen shift"
    },
    {
      "product": "C=C=CO.F",
      "reaction_energy": 1.33,
      "error": 0.02,
      "type": "loss of hydrogen fluoride"
    }
  ]
}
{
  "reactant": "CC[C@@]1(N)CC[C@H](NC)N1",
  "reactions_ev": [
    {
      "product": "CCC1=NC(NC)CC1.N",
      "reaction_energy": 0.31,
      "error": 0.03,
      "type": "loss of ammonia"
    },
    {
      "product": "CCC(=N)CCC(N)NC",
      "reaction_energy": 0.4,
      "error": 0.03
    },
    {
      "product": "CCC(N)(N)CC/C=N/C",
      "reaction_energy": 0.34,
      "error": 0.03
    },
    {
      "product": "C/C=C(\\N)CCC(N)NC",
      "reaction_energy": 0.44,
      "error": 0.03
    },
    {
      "product": "CC/C(N)=N/C(CC)NC",
      "reaction_energy": 0.05,
      "error": 0.03
    }
  ]
}